Calculated barriers (electronic energies, gas phase; machine-learned potential, ±2 kJ/mol)

reaction, barrier (kJ/mol)
N=C(N)CC(N)O>>N.N=C(N)CC=O  174
N=C(N)CC(N)O>>N=CCC(=N)N.O  249
N=C(N)CC(N)O>>NC(N)=CC(N)O  259
N=C(N)CC(N)O>>CC(=N)N.NC=O  272
N=C(N)CC(N)O>>[NH-]/C(N)=C/C([NH3+])O  283
N=C(N)CC(N)O>>CC(=N)N.N=CO  407
N=C(N)CC(N)O>>CC(N)O.N=C=N  418